Computed reactions, easiest found (electronic energies, gas phase; products apart; closed-shell steps only; ±1.5 kJ/mol)

Start: C=C[C@H](O)[C@H](CC)OC

| product | reaction energy (kJ/mol) | barrier (kJ/mol) |
|---|---|---|
| C/C=C/O.C/C=C/OC | 78 | 252 |
| C=C/C(O)=C\CC.CO | 47 | 301 |
| C=C=CC(CC)OC.O | 95 | 337 |
| C=C.CCC(C=O)OC | 71 | 382 |
| C=CC=O.CCCOC | 56 | 386 |
| CC[C@@H]1OC[C@@H](C)[C@@H]1O | -90 | 387 |
| CO[C@H]1[C@@H](C)CC[C@@H]1O | -69 | 436 |